Isomers by computed energy, kcal/mol (gas phase, no zero-point energy; best shapes found)

CC(C)(F)O/N=C(/N)NS < CC(C)(F)O/N=C(/[NH3+])[N-]S < CC(C)(F)O/N=C(/[NH-])[NH2+]S
0.0, 35.3 ± 0.7, 35.7 ± 0.7

CSCC(=S)OCB(O)O < CSCC(=S)OB(O)CO < CSCC1OCB(O)OS1
0.0, 12.0 ± 0.7, 24.8 ± 0.7

C1CC[Si]2(C1)NO2 < O=N[SiH]1CCCC1 < ON=[Si]1CCCC1
0.0, 33.8 ± 2.1, 35.8 ± 2.1

O=[C-]/C=[Si]1/C[OH+]1 < OC/[SiH]=C1/[C]O1 < OC[SiH]1C2=C1O2
0.0, 83.5 ± 0.5, 96.5 ± 0.5

CSCOc1ccc(C)s1 < CC#CCC(=S)OCSC < CC#C/C=C(/S)OCSC < C=C=C1CC1(S)OCSC < CSCOC1C=C=C(C)S1
0.0, 32.6 ± 0.7, 44.1 ± 0.7, 68.3 ± 0.7, 71.4 ± 0.8

CC=[OH+] < C=[O+]C < C1C[OH+]1
0.0, 18.7 ± 0.2, 26.9 ± 0.2